Loss of carbon dioxide, calculated (gas phase, no zero-point energy; products apart; closed-shell steps only; from a machine-learned potential, ±0.03 eV)

barrier, reaction energy in eV
CC=C=C1CON1C(=O)O>>C/C=C/C1=NOC1.O=C=O  1.06  -1.50
CC=C=C1CON1C(=O)O>>C/C=C\C1=NOC1.O=C=O  1.07  -1.46
O=C1OCN(O)O1>>O=C=O.O=NCO  1.50  -0.88
O=C(Cl)OCF>>FCCl.O=C=O  2.61  -0.58
CC(=O)SC(C)(C)C(=O)O>>CC(=O)SC(C)C.O=C=O  3.21  -0.31
C=NC(C)CC(=O)O>>C=NC(C)C.O=C=O  3.41  -0.19